Computed reactions and barriers (gas phase, no zero-point energy; reactants and products apart; closed-shell steps only; from a machine-learned potential)

reactant: CS[C:1](C)([OH:2])[Br:3]
product: CS[C:1](C)=[O:2].[BrH:3]
bonds: broken C1–Br3, O2–H4; formed Br3–H4
barrier: 71 ± 2 kJ/mol
reaction energy: -4 ± 2 kJ/mol

reactant: CS[C:1](O)([CH3:2])[Br:3]
product: CS[C:1](O)=[CH2:2].[BrH:3]
bonds: broken C1–Br3, C2–H4; formed Br3–H4
barrier: 124 ± 2 kJ/mol
reaction energy: +88 ± 2 kJ/mol

reactant: C[S:1][C:2](C)(Br)[OH:3]
product: C[C:2](Br)=[O:3].C[SH:1]
bonds: broken S1–C2, O3–H4; formed S1–H4
barrier: 185 ± 2 kJ/mol
reaction energy: +22 ± 2 kJ/mol

reactant: C[C:3](O)([S:2][CH3:1])[Br:4]
product: C[C:3](O)([CH3:1])[S:2][Br:4]
bonds: broken C1–S2, C3–Br4; formed C1–C3, S2–Br4
barrier: 190 ± 2 kJ/mol
reaction energy: -16 ± 2 kJ/mol

reactant: C[S:1][C:2](O)(Br)[CH3:3]
product: C[SH:1].O[C:2](Br)=[CH2:3]
bonds: broken S1–C2, C3–H4; formed S1–H4
barrier: 295 ± 9 kJ/mol
reaction energy: +110 ± 2 kJ/mol

* * *

reactant: C/[C:1](O)=[CH:2]/Cl.C[NH:3]C(F)CCl
product: C[C@:1](O)([CH2:2]Cl)[N:3](C)[C@H](F)CCl
bonds: broken N3–H4; formed C1–N3, C2–H4
barrier: 243 ± 3 kJ/mol
reaction energy: -51 ± 3 kJ/mol

* * *

reactant: CCC1C(Cl)=CCC[N:2]([CH3:3])[O:1]1
product: CCC(/C(Cl)=C\CC[N:2]=[CH2:3])[OH:1]
bonds: broken O1–N2, C3–H4; formed O1–H4
barrier: 237 ± 3 kJ/mol
reaction energy: -108 ± 3 kJ/mol

reactant: CC[CH:1]1ON(C)CC[CH:2]=C1Cl
product: CC[C:1]1=C(Cl)[CH2:2]CCN(C)O1
bonds: broken C1–H3; formed C2–H3
barrier: 254 ± 3 kJ/mol
reaction energy: -15 ± 3 kJ/mol

reactant: CCC1C(Cl)=CC[CH2:3][N:2](C)[O:1]1
product: CCC(/C(Cl)=C\C/[CH:3]=[N:2]/C)[OH:1]
bonds: broken O1–N2, C3–H4; formed O1–H4
barrier: 255 ± 3 kJ/mol
reaction energy: -112 ± 3 kJ/mol